Loss of ammonia, calculated (gas phase, no zero-point energy; products apart; closed-shell steps only; ±2 kJ/mol)

(barrier, reaction energy; kJ/mol)
- CC(C)(N)/C=C/O → C=C(C)/C=C/O.N: 305, 49
- COC(C)(N)CSP → CO/C(C)=C/SP.N: 293, 76
- C[C@@H](CO)[C@]1(N)CN1 → C/C(CO)=C1\CN1.N: 317, 121
- CC(C)(N)/C=C/O → CC(C)=CC=O.N: 250, 15
- CO[C@@]1(N)CC[C@@H]1F → COC1=CCC1F.N: 318, 96
- CN[C@@H]1CC[C@H](N)[C@@H]1S → CN[C@@H]1CC=C[C@@H]1S.N: 286, 61